Partners for C=CCCO: lowest computed barriers found (gas phase, electronic energies; relative to separate molecules; closed-shell steps only; from a machine-learned potential)

| partner | products | barrier (kcal/mol) | reaction energy (kcal/mol) |
|---|---|---|---|
| formic acid | CC(CCO)OC=O | 31.2 ± 0.3 | -18.2 ± 0.3 |
| hydrazine | NNCCCCO | 56.6 ± 0.5 | -18.3 ± 0.5 |
| methanol | COC(C)CCO | 49.9 ± 0.3 | -18.6 ± 0.3 |
| trimethylphosphine | CP(C)CCCCCO | 92.4 ± 0.7 | -21.0 ± 0.6 |
| pyridine | OCC[C@H]1C[C@H]2C=C[C@@H]1C=N2 | 31.5 ± 0.8 | -4.0 ± 0.8 |
| hydrogen fluoride | CC(F)CCO | 38.6 ± 0.4 | -17.0 ± 0.4 |